Computed reactions and their energies (gas phase, electronic energies; reactants and products apart; ±3 kJ/mol)

product, reaction energy (kJ/mol)

From CBC.CC#CC[Si](C)(C)Cl
CB(C)/C(C)=C/C[Si](C)(C)Cl	-189  (addition)
CB(C)C.CC#CC[SiH](C)Cl	4
C=CC(C)(BC)C[Si](C)(C)Cl	-108
BC.CC#CC(C)[Si](C)(C)Cl	55
BC.CCC#CC[Si](C)(C)Cl	54


From C#CC[Si](C)(C)Cl.CBC
C.CBC#CC[Si](C)(C)Cl	-64
C.C#CC[Si](C)(Cl)CBC	-23


From C=CC[Si](C)(C)Cl.CBC
CB(C)CCC[Si](C)(C)Cl	-132  (addition)
CB(C)C(C)C[Si](C)(C)Cl	-130  (addition)
C=CC(B(C)C)[Si](C)(C)Cl.[H][H]	-6
C.CB/C=C\C[Si](C)(C)Cl	-30
C.C=CC(BC)[Si](C)(C)Cl	-26
C.C=CC[Si](C)(Cl)CBC	-24
CBCCCC[Si](C)(C)Cl	-85  (addition)


From CBC.CC(=O)CC[Si](C)(C)Cl
CB(C)OC(C)CC[Si](C)(C)Cl	-214  (addition)
C[BH-]1CC(C)(CC[Si](C)(C)Cl)[OH+]1	-35
CBC[Si](C)(C)Cl.CCC(C)=O	-20
CB(C)C[Si](C)(C)Cl.CC(C)=O	-68
C[BH-](C)[OH+][C@]1(C)CC[Si@](C)(Cl)C1	-42


From CBC.C[Si](C)(Cl)CCC#N
CB(C)N=CCC[Si](C)(C)Cl	-144  (addition)
C.CBC[Si](C)(Cl)CCC#N	-21


From CBC.C[Si](C)(Cl)COC(F)(F)F
CB(C)C[Si](C)(Cl)COC(F)(F)F.[H][H]	-5
C.CBC[Si](C)(Cl)COC(F)(F)F	-23
CB(C)OC(F)(F)F.C[Si](C)(C)Cl	-234
CB(C)F.C[Si](C)(Cl)COC(F)F	-182
CB(C)OC[Si](C)(C)Cl.FC(F)F	-159